Calculated start, saddle point and product (gas phase, electronic energies; machine-learned potential, ±0.5 kcal/mol)

C=C(C)C(CO)=C(O)O → C=C(C)C(=C)C(=O)O.O (loss of water)

Reactant (Å):
C 2.14 -0.83 -0.36
C 1.20 0.08 -0.10
C 1.60 1.50 0.23
C -0.24 -0.21 -0.10
C -1.23 0.85 -0.50
O -2.27 0.97 0.50
C -0.76 -1.41 0.26
O -0.03 -2.49 0.56
O -2.08 -1.66 0.36
H 1.90 -1.85 -0.63
H 3.19 -0.56 -0.30
H 1.08 1.87 1.11
H 1.39 2.19 -0.59
H 2.67 1.54 0.42
H -1.70 0.59 -1.46
H -0.72 1.80 -0.62
H -2.93 1.58 0.17
H -0.63 -3.12 0.98
H -2.52 -0.80 0.49

Transition state (Å), 20 kcal/mol above it:
C 2.23 -0.84 -0.06
C 1.25 0.07 -0.07
C 1.59 1.52 0.14
C -0.18 -0.23 -0.27
C -1.13 0.78 -0.59
O -2.24 0.85 0.74
C -0.81 -1.44 0.03
O -0.11 -2.57 0.19
O -2.07 -1.50 0.23
H 2.04 -1.89 -0.23
H 3.25 -0.53 0.12
H 1.00 1.96 0.95
H 1.41 2.12 -0.76
H 2.65 1.62 0.39
H -1.88 0.53 -1.33
H -0.77 1.80 -0.66
H -3.06 1.26 0.44
H -0.74 -3.22 0.52
H -2.36 -0.24 0.62

Product (Å), at -17 kcal/mol:
C 2.20 -0.86 0.50
C 1.44 0.12 -0.01
C 2.04 1.48 -0.27
C -0.00 -0.02 -0.26
C -0.79 1.02 -0.57
O -3.64 0.62 0.97
C -0.70 -1.34 -0.18
O 0.01 -2.36 -0.68
O -1.82 -1.50 0.24
H 1.81 -1.85 0.71
H 3.25 -0.69 0.70
H 1.59 2.24 0.36
H 1.89 1.78 -1.31
H 3.11 1.46 -0.07
H -1.85 0.90 -0.71
H -0.39 2.02 -0.67
H -4.43 0.32 1.41
H -0.56 -3.13 -0.61
H -3.09 -0.16 0.86

Bond lengths, start to saddle to product (Å; atoms in order): C5–O6 1.45, 1.74, 3.26; O9–H19 0.97, 1.35, 1.95; O6–H19 1.79, 1.11, 0.96